Loss of hydrogen chloride, calculated (gas phase, no zero-point energy; products apart; closed-shell steps only)

(reaction energy, barrier; eV)
C[C@@H]1C(C)(C)[C@@]1(C)Cl>>CC1=C(C)C1(C)C.Cl  1.59 ± 0.02  2.90 ± 0.02
CCSC(Cl)(CC)CN>>CCS/C(=C/N)CC.Cl  0.55 ± 0.03  1.67 ± 0.03
C[C@@H]1C(C)(C)[C@@]1(C)Cl>>C=C1C(C)C1(C)C.Cl  1.24 ± 0.02  2.63 ± 0.02
CC1(Cl)CCSCO1>>C=C1CCSCO1.Cl  1.05 ± 0.02  1.59 ± 0.02
C/C=C(NCl)\C(C)=C\Br>>C=CC(=N)/C(C)=C/Br.Cl  -0.53 ± 0.03  1.94 ± 0.09
CCC1=CCSC1(C)Cl>>C=C1SCC=C1CC.Cl  0.59 ± 0.03  1.25 ± 0.03
CCC1=CCSC1(C)Cl>>CCc1ccsc1C.Cl  -0.04 ± 0.03  1.13 ± 0.03
CCC(CC)C(C)CCl>>CC[C@@H]1CCC[C@H]1C.Cl  0.02 ± 0.03  3.15 ± 0.03